Lowest calculated barriers found (gas phase, no zero-point energy; reactants and products apart; closed-shell steps only)

From CC(=O)C1CN(C)CCS1

| product | barrier (kJ/mol) | reaction energy (kJ/mol) |
|---|---|---|
| C/C(O)=C/CN(C)CC=S | 219 ± 3 | 102 ± 3 |
| C=CSC(CNC)C(C)=O | 263 ± 3 | 71 ± 3 |
| C/C(O)=C1/CN(C)CCS1 | 271 ± 3 | 40 ± 3 |
| CC(=O)/C=C/N(C)CCS | 287 ± 9 | 39 ± 3 |
| C=C(O)C1CN(C)CCS1 | 291 ± 3 | 51 ± 3 |
| CC(=O)CC1SCCN1C | 324 ± 3 | -2 ± 3 |
| C=CN(C)CC(S)C(C)=O | 335 ± 9 | 63 ± 3 |

* * *

From C/C(O)=N/C(C)O

| product | barrier (kJ/mol) | reaction energy (kJ/mol) |
|---|---|---|
| C/C=N/C(C)=O.O | 92 ± 2 | 41 ± 2 |
| CC(=N)O.CC=O | 200 ± 2 | 54 ± 2 |
| C.CC(=O)/N=C/O | 227 ± 2 | 26 ± 2 |
| C.CC(=O)/N=C\O | 259 ± 2 | 10 ± 2 |

* * *

From N#CC(=O)/C=C/CO

| product | barrier (kJ/mol) | reaction energy (kJ/mol) |
|---|---|---|
| N#C/C(O)=C/C1CO1 | 225 ± 2 | 65 ± 2 |
| [NH+]#C/C([O-])=C/C=C/O | 286 ± 2 | 189 ± 2 |
| [O-]C1=C=[NH+]C(CO)=C1 | 363 ± 2 | 164 ± 2 |

* * *

From O=C(S)/C=C/C(O)c1ccco1

| product | barrier (kJ/mol) | reaction energy (kJ/mol) |
|---|---|---|
| OC(=S)/C=C/C(O)c1ccco1 | 131 ± 4 | 3 ± 4 |
| O=C(S)[C@H]1C[C@@]1(O)c1ccco1 | 226 ± 4 | 14 ± 4 |
| O=C(S)C[C@H]1O[C@H]1c1ccco1 | 279 ± 4 | 44 ± 4 |
| O=C/C=C/C(=O)S.c1ccoc1 | 342 ± 4 | 64 ± 4 |

* * *

From N=C=C=C=S.N=NC1=CC1

| product | barrier (kJ/mol) | reaction energy (kJ/mol) |
|---|---|---|
| N=C(C#C[S-])[N+](=N)C1=CC1 | 71 ± 3 | 21 ± 3 |
| N=[N+]=C1CC1C(=N)C#C[S-] | 91 ± 3 | 8 ± 9 |

* * *

From O=C(/C=C\C(O)c1ccc(Cl)cc1)C(F)(F)F

| product | barrier (kJ/mol) | reaction energy (kJ/mol) |
|---|---|---|
| O[C@H]1[C@H]2C=C(C(F)(F)F)O[C@@]13C=CC(Cl)=C[C@H]23 | 284 ± 5 | 168 ± 5 |
| FC(F)F.O=C=C/C=C(/O)c1ccc(Cl)cc1 | 341 ± 5 | 67 ± 5 |

* * *

From O=C(/C=C/[C@H](O)Oc1ccccc1)[C@H]1CO1

| product | barrier (kJ/mol) | reaction energy (kJ/mol) |
|---|---|---|
| O=C/C=C/C(=O)C1CO1.O=C1C=CC=CC1 | 191 ± 3 | 117 ± 3 |

* * *

From O=C/C=C/C(O)CCO

| product | barrier (kJ/mol) | reaction energy (kJ/mol) |
|---|---|---|
| O=CC[C@H]1OCC[C@H]1O | 213 ± 2 | -36 ± 2 |
| O/C=C\[C@H]1O[C@H]1CCO | 214 ± 2 | 68 ± 2 |
| O/C=C\C=C(\O)CCO | 268 ± 2 | 7 ± 2 |
| C=C.O.O=C/C=C/C=O | 280 ± 2 | 120 ± 2 |
| C=CC(O)/C=C/C=O.O | 309 ± 2 | 59 ± 2 |
| O.O=C/C=C/C=C/CO | 309 ± 2 | 38 ± 2 |
| C=CC=O.O=CCCO | 392 ± 2 | 61 ± 2 |
| C=O.CC(O)/C=C/C=O | 404 ± 2 | 79 ± 2 |